Easiest reactions found, calculated (gas phase, electronic energies; products apart; closed-shell steps only; machine-learned potential)

Reactant: CCC1BCCC1
Product: BCCC/C=C/C
Barrier: 21 ± 1 kcal/mol
Reaction energy: 19 ± 1 kcal/mol

Reactant: CCC1BCCC1
Product: BCC/C=C\CC
Barrier: 42 ± 1 kcal/mol
Reaction energy: 26 ± 1 kcal/mol

Reactant: CCC1BCCC1
Product: BC(CC)CC=C
Barrier: 43 ± 1 kcal/mol
Reaction energy: 28 ± 1 kcal/mol

Reactant: CCC1BCCC1
Product: CCB1CCCC1
Barrier: 53 ± 1 kcal/mol
Reaction energy: -10 ± 1 kcal/mol

Reactant: CCC1BCCC1
Product: CCC1CCB1C
Barrier: 69 ± 1 kcal/mol
Reaction energy: 11 ± 1 kcal/mol

Reactant: CCC1BCCC1
Product: C=CC(BC)CC
Barrier: 84 ± 2 kcal/mol
Reaction energy: 13 ± 1 kcal/mol

Reactant: CCC1BCCC1
Product: B1CCCCCC1
Barrier: 89 ± 1 kcal/mol
Reaction energy: 0 ± 1 kcal/mol

Reactant: C#CN(CC=C)OCN
Product: C=CCC=C=NOCN
Barrier: 27 ± 1 kcal/mol
Reaction energy: -21 ± 1 kcal/mol

Reactant: C#CN(CC=C)OCN
Product: C=C=NCC=C.NC=O
Barrier: 28 ± 1 kcal/mol
Reaction energy: -57 ± 1 kcal/mol

Reactant: C#CN(CC=C)OCN
Product: C#CN(O)CC=C.C=N
Barrier: 58 ± 1 kcal/mol
Reaction energy: 22 ± 1 kcal/mol

Reactant: C#CN(CC=C)OCN
Product: C=C=C.C=C=NOCN
Barrier: 60 ± 1 kcal/mol
Reaction energy: 14 ± 1 kcal/mol

Reactant: NOC(CF)CF
Product: C=C(CF)ON.F
Barrier: 66 ± 1 kcal/mol
Reaction energy: 9 ± 1 kcal/mol

Reactant: NOC(CF)CF
Product: NOC(F)CCF
Barrier: 87 ± 1 kcal/mol
Reaction energy: -11 ± 1 kcal/mol